Easiest reactions found, calculated (gas phase, no zero-point energy; products apart; machine-learned potential)

From C[C@]1(C=N)C[C@@H]1Cl

| product | barrier (kJ/mol) | reaction energy (kJ/mol) |
|---|---|---|
| C/C(C=N)=C\CCl | 213 ± 9 | -24 ± 2 |
| C=CC(C)(Cl)C=N | 217 ± 9 | -21 ± 2 |
| C=C(C=N)CCCl | 263 ± 9 | -38 ± 2 |
| CC1(C=N)C=C1.Cl | 334 ± 2 | 175 ± 2 |
| CC1=C(C=N)C1.Cl | 387 ± 2 | 158 ± 2 |